Calculated reactions, lowest barriers found (gas phase, electronic energies; products apart)

reaction, barrier, reaction energy (kcal/mol)
C=C[C@@H]1[C@H](C)C1(O)O >> C/C=C/C(C)C(=O)O  30.3 ± 0.3  -36.8 ± 0.3
C=C[C@@H]1[C@H](C)C1(O)O >> C=CC(O)(O)/C=C/C  45.7 ± 0.3  -9.3 ± 0.3
C=C[C@@H]1[C@H](C)C1(O)O >> C=CCC(C)C(=O)O  47.5 ± 2.0  -35.5 ± 0.3
C=C[C@@H]1[C@H](C)C1(O)O >> C=C[C@H]1C(=O)[C@H]1C.O  52.3 ± 0.3  +20.9 ± 0.3
C=C[C@@H]1[C@H](C)C1(O)O >> C=CC(CC)C(=O)O  59.3 ± 0.3  -34.5 ± 0.3